Computed reactions, easiest found (gas phase, no zero-point energy; products apart; closed-shell steps only)

{
  "reactant": "CCN1CC(C)C1",
  "reactions_kcal_mol": [
    {
      "product": "C=CC.C=NCC",
      "barrier": 61.6,
      "reaction_energy": 14.1,
      "error": 2.1,
      "type": "retro-[2+2] cycloaddition"
    },
    {
      "product": "CC[NH+]1C[C-](C)C1",
      "barrier": 80.8,
      "reaction_energy": 69.1,
      "error": 0.5,
      "type": "hydrogen shift"
    }
  ]
}

{
  "reactant": "C/C=C1/CCC(=O)CCO1",
  "reactions_kcal_mol": [
    {
      "product": "C=CC(=O)CCC(=O)CC",
      "barrier": 46.8,
      "reaction_energy": -4.9,
      "error": 0.4
    },
    {
      "product": "C=C.CC1C(=O)CCC1=O",
      "barrier": 63.5,
      "reaction_energy": 6.3,
      "error": 0.4,
      "type": "loss of ethylene"
    },
    {
      "product": "CC1CCC(=O)CCC1=O",
      "barrier": 75.8,
      "reaction_energy": -20.0,
      "error": 2.1,
      "type": "[1,3] shift of a group"
    },
    {
      "product": "CC1=C2CCC1(O)CCO2",
      "barrier": 90.5,
      "reaction_energy": 51.0,
      "error": 0.5
    },
    {
      "product": "C/C=C(/CC)OCC=C=O",
      "barrier": 91.7,
      "reaction_energy": 23.7,
      "error": 0.4
    }
  ]
}